Calculated relative energies of isomers, kcal/mol (gas phase, no zero-point energy; best shapes found; from a machine-learned potential)

C/N=C(\F)C1(C)COCCO1 < C/N=C(\F)C(C)(C)OCC=O < CN/C(F)=C(/C)COCC=O < C=N/C(F)=C(/C)COCCO
0.0, 2.0 ± 0.8, 13.4 ± 0.8, 17.2 ± 0.8

C=NC(C)(C)C1(C)CCC1=O < CC1(C)NCOC2=CCC21C < C=NC(C)(C)[C@]1(C)C[C@@H]1C=O < C=[N+]1CCC([O-])=C(C)C1(C)C
0.0, 8.8 ± 0.8, 9.9 ± 0.8, 31.2 ± 0.8

O=[NH+]N([O-])C#CF < [O-]O/[NH+]=N\C#CF < [O-]O/[NH+]=N/C#CF < FC#CN1NOO1
0.0, 42.3 ± 0.5, 43.3 ± 0.5, 62.6 ± 0.5

C=CC(CCBr)C(=C)N=C < C=C=NCC/C=C\CCBr < BrCC[C@H]1C2=NCC[C@@H]1C2 < BrCC[C@H]1C2=NCC[C@H]1C2
0.0, 5.5 ± 0.7, 27.3 ± 0.7, 29.0 ± 0.7

OCCC1CCN=N1 < O=CCC1CCNN1 < OCC[C-]1CCN=[NH+]1
0.0, 4.4 ± 0.6, 22.2 ± 0.6

C/C=C(/N)C#CC(C)=N < C=C(N)C#C/C(N)=C\C < C=C(N)C1=C=C(N)CC1 < CC1CC(N)=C=C=C1N < CCC(N)=C=C1C=C1N < C/C=C(/[NH-])C#CC(C)=[NH2+]
0.0, 3.7 ± 0.6, 10.2 ± 0.7, 35.7 ± 0.7, 40.8 ± 0.6, 48.5 ± 2.1

C=NC/C(N)=C(/O)CC < C/C=C(\O)C(N)/C=N\C < CCC(=O)C1(N)CN1C ≈ C=NC/C(N)=C(\O)CC < C/C=C(\[O-])C(=[NH2+])CNC < C/C=C(\O)C1(N)CN1C < C=[N+](C)[C-](N)/C(O)=C/C
0.0, 3.1 ± 0.6, 3.4 ± 0.6, 3.4 ± 0.6, 11.3 ± 0.6, 12.0 ± 0.6, 32.9 ± 0.7

C/C(=N\C(Br)=C\F)NN < C/C(=N\N)N/C(Br)=C/F < C=C(/N=C(/Br)CF)NN < C[C@]1(NN)N=C(Br)[C@@H]1F
0.0, 1.5 ± 0.6, 9.6 ± 0.6, 10.4 ± 0.6

O=C=C1CCC1=O < C=C1OC(=O)C1=C < O=C=CCC=C=O < O=C=C=CCC=O < O=C=C1CC=C1O
0.0, 1.7 ± 0.3, 7.7 ± 0.3, 21.2 ± 0.3, 22.1 ± 0.3

FC(F)C1CCN=N1 < F[C@H]1CCN=N[C@@H]1F < FC(F)C1CC=[NH+][N-]1
0.0, 12.5 ± 0.6, 20.6 ± 0.6